Easiest reactions found, calculated (electronic energies, gas phase; products apart; closed-shell steps only; machine-learned potential, ±0.5 kcal/mol)

reaction, reaction energy, barrier (kcal/mol)
O=CCCO[N+](=O)[O-] >> O=CCC=O.O=NO  -16.5  46.0
O=CCCO[N+](=O)[O-] >> C=CC=O.O=[N+]([O-])O  +14.2  47.0
O=CCCO[N+](=O)[O-] >> C=C.O=CO[N+](=O)[O-]  +18.5  60.1
NC(N)(O)CCP >> N.NC(=O)CCP  -4.3  38.9
NC(N)(O)CCP >> N=C(N)CCP.O  +8.0  44.4
NC(N)(O)CCP >> N.N=C(O)CCP  +7.5  54.2
NC(N)(O)CCP >> CCP.N=C(N)O  +6.5  87.2
CC(C[SiH3])OCF >> C=CC.FCO[SiH3]  -3.1  38.2
CC(C[SiH3])OCF >> COC(C)C[SiH2]F  -45.6  51.9
CC(C[SiH3])OCF >> C=CC[SiH3].OCF  +21.1  67.7
C[C@@H](CN)[C@H](C=O)CN >> C[C@H]1CN[C@H](O)[C@@H]1CN  -8.0  30.8
C[C@@H](CN)[C@H](C=O)CN >> C=N.CC(CN)CC=O  +21.2  102.4
CN(O)CSC=S >> C[N+]1(O)CSC1[S-]  +13.8  21.4
CN(O)CSC=S >> CN1CSC(S)O1  -3.2  39.2
CN(O)CSC=S >> CN(CS)OC=S  +1.4  59.0
CN(O)CSC=S >> C/N=C/SC=S.O  -24.8  59.8
CN(O)CSC=S >> C=NCSC=S.O  -19.5  62.6
CN(O)CSC=S >> ON1CSC(S)C1  -10.9  73.1
CN1C=CN1Cl >> C/N=C/C=N/Cl  -42.9  12.9